Calculated relative energies of isomers, kcal/mol (electronic energies, gas phase; best shapes found; ±0.6 kcal/mol)

C=C/C=C(/C(=O)F)C(C)C < CC(C)=C(C(=O)F)C1CC1 < C=C(C)/C(=C(\O)F)C1CC1
0, 8, 31

---

CCN(C=O)C(C)N < CCN(C=O)CCN ≈ CCNCCNC=O < CCN1CCNC1O
0, 5, 5, 14

---

C=CC(=C)C(=C)C=O < C=C(C=O)C1=CCC1 < C=C1C2=CCOC1C2
0, 5, 60

---

C[C@@H]1O[Si@H](F)NC[C@]1(N)Cl < N[C@]1(Cl)CN[Si@@H](F)C[C@@H]1O < N[C@H](Cl)CN[Si@@H](F)CC=O
0, 22, 35

---

O=C=NCO/N=C\CO < O=C1NCON1/C=C/O < C=NC(=O)O/N=C\CO < O=C=NCONC1CO1 < C=NC(=O)C(CO)N=O < O=C1N2CON1C2CO
0, 1, 9, 21, 26, 40

---

CN[C@](N)(N=O)[C@H](N)C=O < CN[C@](N)(N=O)[C@@H]1N[C@@H]1O < CN[C@]1(N)N(O)[C@@]12N[C@@H]2O
0, 15, 30